Calculated reactions and barriers (electronic energies, gas phase; products apart; machine-learned potential, ±3 kJ/mol)

reactant: CSC(=[CH2:1])[C:2](C)(C)[O:3][CH3:4]
product: CSC([CH3:1])=[C:2](C)C.[O:3]=[CH2:4]
bonds: broken C2-O3, C4-H5; formed C1-H5
barrier: 206 kJ/mol
reaction energy: 50 kJ/mol

reactant: C=C(SC)[C:1](C)([CH3:2])[O:3]C
product: C=C(SC)[C:1](C)=[CH2:2].C[OH:3]
bonds: broken C1-O3, C2-H4; formed O3-H4
barrier: 295 kJ/mol
reaction energy: 68 kJ/mol

reactant: COC(C)(C)[C:2](=[CH2:1])[S:3]C
product: COC(C)(C)[C:2]#[CH:1].C[SH:3]
bonds: broken C1-H4, C2-S3; formed S3-H4
barrier: 343 kJ/mol
reaction energy: 162 kJ/mol

reactant: CS[C:2](C(C)(C)O[CH3:3])=[CH2:1]
product: CS[CH:2]1C(C)(C)O[CH2:3][CH2:1]1
bonds: broken C3-H4; formed C1-C3, C2-H4
barrier: 416 kJ/mol
reaction energy: -75 kJ/mol